Easiest reactions found, calculated (gas phase, electronic energies; products apart; closed-shell steps only; ±0.9 kcal/mol)

COC(=O)/C=C/c1ccncc1

| product | barrier (kcal/mol) | reaction energy (kcal/mol) |
|---|---|---|
| C=O.O[C]/C=C/c1ccncc1 | 107.2 | 86.9 |